Ring closure (ring of 4), calculated (electronic energies, gas phase; closed-shell steps only; from a machine-learned potential, ±0.6 kcal/mol)

(reaction energy, barrier; kcal/mol)
- C=C=C(B(C)C)C(=C)N=C → C=C=C(B(C)C)C1=NCC1: -1.1, 36.3
- C#C/C=C(/C)NC(C)=S → C#C[C@@H]1C(C)=[NH+][C@]1(C)[S-]: 42.6, 53.3
- C=NC(=C=O)C1OC1=C → C=C1OC1C1=NCC1=O: -1.5, 30.7
- C=C1[SiH2]CC(S)=C1C → CC1=C2CC1(S)C[SiH2]2: 63.1, 80.2
- O=C=C(F)C1=COCO1 → O=C1C(F)=C2OCOC12: 4.3, 20.5
- C#C/C(=C/C)C(F)=C=S → C#CC1=C(F)C(=S)C1C: -11.9, 24.3
- C=CN=C=C(CC)C(=N)N → CC/C(C(=N)N)=C1/CC=N1: -0.7, 39.3
- C/C=C(S)/N=C\CN → C[C@@H]1C(S)=N[C@@H]1CN: -1.7, 34.7
- C=C(O)/C(=C\CC)CC → CCC1=C(O)CC1CC: 4.7, 44.2
- C=C1COCC=N1 → C1OCC2CC1=N2: 49.9, 68.6
- C=C(CCC)/C(C)=C/C → CCCC1=C(C)C(C)C1: 5.3, 41.6
- C=C(C)/C(O)=C(\C)OCF → CC1=C(O)C(C)(OCF)C1: 3.6, 38.2